[1,6] hydrogen shift: 4 computed examples (electronic energies, gas phase; closed-shell steps only; machine-learned potential)

barrier in kJ/mol
N#CC(=C=CN)C=N → N=CC(=C=C[NH-])C#[NH+]: 232 ± 2
CC#COC(F)=C=C(C)C → C=C=C=[O+][C-](F)C=C(C)C: 246 ± 3
C=C/C(C)=C(/O)NC → C=[NH+][C-](O)/C(C)=C/C: 275 ± 9
NN/C=C\C1=CC1 → N=[NH+][CH-]C=C1CC1: 116 ± 2